Calculated barriers (gas phase, electronic energies; relative to separate molecules; closed-shell steps only; machine-learned potential)

Reactant: CBC(CC)=C(C)C
Product: CCBC(C)=C(C)C
Barrier: 219 ± 2 kJ/mol

Reactant: CBC(CC)=C(C)C
Product: CCB(C)C=C(C)C
Barrier: 221 ± 2 kJ/mol

Reactant: CBC(CC)=C(C)C
Product: C=C(C)C(BC)CC
Barrier: 262 ± 2 kJ/mol

Reactant: CBC(CC)=C(C)C
Product: C.C=C(C)C(=C)BC
Barrier: 333 ± 2 kJ/mol

Reactant: CN/C(C)=C(\C)C(C)=C(C)C
Product: CNC1(C)C(C)=C(C)C1(C)C
Barrier: 152 ± 3 kJ/mol

Reactant: CN/C(C)=C(\C)C(C)=C(C)C
Product: C=C(NC)/C(C)=C(/C)C(C)C
Barrier: 167 ± 3 kJ/mol

Reactant: CC(C[SiH3])NCCCO
Product: C.OCCC/N=C/C[SiH3]
Barrier: 354 ± 9 kJ/mol

Reactant: CC(C[SiH3])NCCCO
Product: C=O.CCNC(C)C[SiH3]
Barrier: 393 ± 3 kJ/mol

Reactant: CC(C[SiH3])NCCCO
Product: C/C=N/CCCO.C[SiH3]
Barrier: 405 ± 3 kJ/mol

Reactant: CC(O)N(C)CBr
Product: CC=O.CNCBr
Barrier: 189 ± 2 kJ/mol

Reactant: CC(O)N(C)CBr
Product: C.CN(C=O)CBr
Barrier: 334 ± 2 kJ/mol

Reactant: CC(O)N(C)CBr
Product: C=CO.CNCBr
Barrier: 344 ± 2 kJ/mol

Reactant: CC(O)N(C)CBr
Product: C/C=N/CBr.CO
Barrier: 400 ± 2 kJ/mol

Reactant: CC1N=CN=N1.CSC1=C(C)NO1
Product: CS[C@@]12ON[C@]1(C)N1C=NN2[C@@H]1C
Barrier: 132 ± 4 kJ/mol

Reactant: C=C(CO)C(C)(C)N
Product: CC(C)(N)C1(C)CO1
Barrier: 286 ± 2 kJ/mol

Reactant: C=C(CO)C(C)(C)N
Product: CC(C)=C(CN)CO
Barrier: 315 ± 2 kJ/mol

Reactant: C=C(CO)C(C)(C)N
Product: CC1(C)NC1(C)CO
Barrier: 333 ± 2 kJ/mol

Reactant: C=C(CO)C(C)(C)N
Product: C=CC(C)(C)N.C=O
Barrier: 390 ± 2 kJ/mol

Reactant: C=C(CO)C(C)(C)N
Product: C=C(CO)CC(C)N
Barrier: 527 ± 3 kJ/mol

Reactant: C=COCl.NP/N=C\F
Product: NPN(CC=O)C(F)Cl
Barrier: 79 ± 3 kJ/mol

Reactant: C=COCl.NP/N=C\F
Product: C=C[O-].N[PH](Cl)=[N+]=CF
Barrier: 92 ± 9 kJ/mol

Reactant: C=COCl.NP/N=C\F
Product: NPN([C@@H](F)Cl)[C@H]1CO1
Barrier: 123 ± 9 kJ/mol

Reactant: NN=C=S
Product: S=C1NN1
Barrier: 256 ± 1 kJ/mol

Reactant: NN=C=S
Product: SC1=NN1
Barrier: 320 ± 1 kJ/mol

Reactant: NN=C=S
Product: N=NC=S
Barrier: 331 ± 8 kJ/mol